Addition: 8 computed examples (electronic energies, gas phase; relative to separate molecules; closed-shell steps only; from a machine-learned potential)

barrier, reaction energy in kcal/mol
- CC#CC1CO1.O=CO → C/C(=C\C1CO1)OC=O: 52.2 ± 0.4, -26.1 ± 0.4
- C=[N+](C)[O-].c1ccc(CC2CO2)cc1 → CN(O)C[C@@H](c1ccccc1)[C@H]1CO1: 42.4 ± 1.0, -19.8 ± 1.0
- C#N.C=CC1CO1 → C=NC/C=C1\CO1: 51.2 ± 0.5, +6.9 ± 0.5
- C1CC1C1CO1.C=CC(=C)C → C/C=C(/C)C[C@@H]1C[C@H]1[C@H]1CO1: 61.3 ± 0.5, -22.0 ± 0.4
- BrC1=NOCC1.O=C=CCl → O=CC(Cl)N1OCC=C1Br: 52.6 ± 2.1, -13.2 ± 0.7
- C=CC(=C)C.FC1CO1 → C/C=C(/C)C[C@@H]1O[C@@H]1F: 55.9 ± 0.6, -24.9 ± 0.6
- C=CC=C.CC(=O)CC1CO1 → C/C=C\C[C@@H]1O[C@@H]1CC(C)=O: 54.6 ± 0.5, -24.2 ± 0.4
- C#CC1CO1.Cl → Cl/C=C/C1CO1: 46.7 ± 0.4, -32.2 ± 0.4